Retro-[4+2] cycloaddition, calculated reaction energy and barrier (gas phase, no zero-point energy; products apart; closed-shell steps only)

reaction energy, barrier in eV
C[C@@H]1C=CON(CCl)[C@H]1C → C/C=C/C=O.C/C=N/CCl: -0.36 ± 0.03, 1.34 ± 0.03
C=NC1=C(C)OCSN1 → C=NC(=N)C(C)=O.C=S: +0.34 ± 0.03, 1.46 ± 0.03
C=NC1=C=C(C)NCC1 → C=C.C=NC#CC(C)=N: +0.97 ± 0.03, 2.33 ± 0.03
CC1=C=NC(=C=O)N=C1 → C#N.CC#CN=C=C=O: +1.37 ± 0.09, 2.41 ± 0.09
CC1=NCCC(C)C1 → C=CC.C=NC(=C)C: +2.11 ± 0.02, 2.99 ± 0.02
N=C=C1CCOC=N1 → C=C.N=C=C=NC=O: +2.41 ± 0.02, 3.02 ± 0.02